Addition, calculated (electronic energies, gas phase; relative to separate molecules; closed-shell steps only)

(reaction energy, barrier; kJ/mol)
- B/C=C1/CC1C.CC(P)=S → C[C@H]1C/C1=C/BS[C@H](C)P: -212 ± 3, 9 ± 3
- C=C(O)SOC.S[C@]12CO[C@H]1C2 → COS[C@@](C)(O)S[C@]12CO[C@H]1C2: -92 ± 4, 143 ± 4
- C/C(C#N)=C\S.CN/C(O)=C\F → CN/C(O)=C(\F)C(S)C(C)=C=N: 12 ± 4, 224 ± 4
- C/C=N/CC=N.NC1=CCCP1 → C[C@H](NCC=N)[C@H]1CCPC1=N: -79 ± 4, 75 ± 4
- B/C=C1/CC1C.CC(P)=S → BC[C@]1(SC(=C)P)C[C@@H]1C: -115 ± 3, 62 ± 3
- C=C(C#N)CS.N=NC12N=S1N2 → C=C(CS)C(=N)N1S2=NC12N=N: -28 ± 4, 205 ± 4
- CC1=C(F)C(=N)N=N1.OC1CC1=C=S → Cc1[n-]n([C@]2(C#[S+])C[C@H]2O)c(=N)c1F: -50 ± 9, 55 ± 9
- C/C=N/CC=N.NC1=CCCP1 → C[C@H](/N=C/C=N)[C@@H]1CCP[C@H]1N: -73 ± 4, 99 ± 4
- C=NCC#CC.N=COC1CN1 → C=C=C(CN=C)[C@H](N)O[C@H]1CN1: -48 ± 4, 163 ± 4
- CP/C=C/CO.F/C=C1\OC1F → CP/C=C/CO[C@]1(CF)O[C@@H]1F: -141 ± 4, 220 ± 4
- CP/C=C/CO.F/C=C1\OC1F → CP(/C=C/CO)[C@]1(CF)O[C@@H]1F: -176 ± 4, 267 ± 9
- CC(=O)C(O)Br.OCNO → C[C@](O)(ONCO)[C@@H](O)Br: -29 ± 3, 148 ± 3
- CC1=CSCC1.CN=C=C=CP → CN=C=C(C=P)C1(C)CCSC1: -162 ± 4, 97 ± 4
- O=C1NC1O.ONC(S)CS → ON[C@H](S)CS[C@]1(O)N[C@H]1O: -70 ± 3, 138 ± 3
- CC(N)(Cl)C#N.S=NCCS → CC(N)(Cl)C(=N)S/N=C/CS: -145 ± 9, 77 ± 9